Lowest calculated barriers found (gas phase, electronic energies; products apart; closed-shell steps only; from a machine-learned potential)

reaction, barrier, reaction energy (eV)
COCC(=O)C1=C(C)C1C -> COCC(O)=C1C(C)=C1C | 2.79 ± 0.02 | 0.69 ± 0.02
COCC(=O)C1=C(C)C1C -> C=C=C(CC)C(=O)COC | 2.84 ± 0.09 | -0.72 ± 0.02
COCC(=O)C1=C(C)C1C -> C.C=C1C=C1C(=O)COC | 4.19 ± 0.02 | 1.37 ± 0.02
C=NC(=C=NC)OC -> C=N[C-](/C=N/C)[O+]=C | 1.82 ± 0.03 | 1.25 ± 0.09
C=NC(=C=NC)OC -> CC/N=C(\C#N)OC | 1.84 ± 0.09 | -1.90 ± 0.02
C=NC(=C=NC)OC -> COC1=[C-][NH+](C)C=N1 | 2.17 ± 0.02 | 1.21 ± 0.02
C=NC(=C=NC)OC -> C#N.CNC#COC | 2.39 ± 0.02 | 1.08 ± 0.02
C=NC(=C=NC)OC -> C=O.CN=C=C=NC | 2.65 ± 0.03 | 1.14 ± 0.03
C=NC(=C=NC)OC -> C/N=C(/OC)C1=NC1 | 2.80 ± 0.02 | -0.19 ± 0.02
C=NC(=C=NC)OC -> C=N/C=C(\N=C)OC | 3.09 ± 0.02 | -0.52 ± 0.02